Computed reactant, transition state and product (gas phase, no zero-point energy; from a machine-learned potential, ±0.6 kcal/mol)

C=C/C(C)=C\C(F)=C=O → CC1=CCC(=O)C(F)=C1 (ring closure (ring of 6))

Reactant (Å):
C -1.866 0.428 -0.154
C -0.743 0.851 0.433
C 0.609 0.493 -0.017
C 1.536 1.640 -0.295
C 1.020 -0.779 -0.157
C 0.327 -2.017 0.131
F 1.118 -3.133 0.124
C -0.933 -2.264 0.475
O -2.025 -2.571 0.737
H -2.838 0.718 0.218
H -1.836 -0.208 -1.028
H -0.809 1.543 1.267
H 1.633 2.276 0.586
H 1.145 2.265 -1.099
H 2.527 1.290 -0.578
H 2.032 -0.965 -0.497

Transition state (Å), 4 kcal/mol above it:
C -1.279 0.230 1.275
C -0.023 0.695 1.051
C 0.612 0.537 -0.217
C 1.707 1.480 -0.625
C 0.292 -0.549 -0.985
C -0.579 -1.627 -0.687
F -0.271 -2.797 -1.325
C -1.426 -1.822 0.371
O -2.309 -2.382 0.902
H -1.721 0.207 2.261
H -1.968 0.172 0.438
H 0.553 1.126 1.863
H 1.313 2.472 -0.848
H 2.232 1.118 -1.506
H 2.431 1.594 0.183
H 0.835 -0.700 -1.911

Product (Å), at -44 kcal/mol:
C -1.157 -0.244 1.339
C -0.033 0.662 0.956
C 0.659 0.518 -0.184
C 1.792 1.418 -0.573
C 0.319 -0.564 -1.105
C -0.670 -1.430 -0.844
F -0.965 -2.413 -1.692
C -1.489 -1.369 0.378
O -2.373 -2.168 0.600
H -0.962 -0.710 2.308
H -2.078 0.327 1.478
H 0.217 1.461 1.641
H 1.588 1.909 -1.526
H 2.713 0.848 -0.693
H 1.958 2.185 0.180
H 0.881 -0.676 -2.023

Bond lengths, start to saddle to product (Å; atoms in order): C1-C8 2.92, 2.25, 1.52